Loss of hydrogen fluoride: 10 computed examples (electronic energies, gas phase; products apart; closed-shell steps only; from a machine-learned potential, ±0.5 kcal/mol)

barrier, reaction energy in kcal/mol
C=C(C)[C@]1(F)C[C@@H]1N | C=C(C)C1=C(N)C1.F | 77 | 25
CC(F)NNCO | C=CNNCO.F | 32 | 19
C/C(=C(/O)Br)C(O)F | C/C(C=O)=C(/O)Br.F | 39 | -1
CC(=O)C(N)(O)F | CC(=O)C(N)=O.F | 28 | -3
OC/C(F)=C1\CS1 | F.OC=C=C1CS1 | 78 | 21
CBCSC(F)CO | CBCS/C=C/O.F | 59 | 12
FC(S)Br | F.S=CBr | 49 | 8
C/C=C1/CCP1F | C/C=C1/CC=P1.F | 65 | 37
CC[C@](F)(C=S)[C@@H](N)OC | CCC(=C=S)C(N)OC.F | 67 | 13
CC(C)OF | CC1CO1.F | 48 | -47